Calculated reactions (gas phase, electronic energies; relative to separate molecules; from a machine-learned potential)

**C#CC(=C)CC.C/C=N\C(=O)F**
* C#C/C(=C\C)CC(C)NC(=O)F, barrier 112 ± 4 kJ/mol
* C=CN(/C=C/C(=C)CC)C(=O)F, barrier 164 ± 4 kJ/mol
* C=CN(C(=C)C(=C)CC)C(=O)F, barrier 164 ± 4 kJ/mol
* C#CC(C)(CC)N(C=C)C(=O)F, barrier 169 ± 4 kJ/mol
* C#CC(=C)CCC(C)/N=C(\O)F, barrier 199 ± 4 kJ/mol
* C#CC(=C)CCO/C(F)=N\CC, barrier 282 ± 4 kJ/mol

---

**O=Cn1ncnc1F.S=C/C=C/C=S**
* O=C(C(C=S)/C=C\S)n1ncnc1F, barrier 140 ± 4 kJ/mol
* O[C@H]([C@@H](C=S)C=C=S)n1ncnc1F, barrier 175 ± 4 kJ/mol

---

**C=C(C)[C@](F)(CO)[C@H](C)S**
* CC(C)=C(F)CO.CC=S, barrier 183 ± 3 kJ/mol
* C=O.CC(C)=C(F)C(C)S, barrier 207 ± 3 kJ/mol
* C[C@H]1CS[C@@H](C)[C@@]1(F)CO, barrier 272 ± 9 kJ/mol
* C=C(C)/C(=C\O)C(C)S.F, barrier 273 ± 3 kJ/mol
* C[C@H](S)[C@@]1(F)[C@H](O)C1(C)C, barrier 279 ± 3 kJ/mol
* C[C@H](S)[C@@]1(F)COC1(C)C, barrier 287 ± 3 kJ/mol
* C=CC(F)(CO)C(=C)C.S, barrier 321 ± 3 kJ/mol

---

**CC[Si@H](C)[C@@](C)(N)O**
* CC[SiH](C)C(C)=O.N, barrier 170 ± 2 kJ/mol
* CC[SiH](C)C(C)=N.O, barrier 212 ± 2 kJ/mol
* C=C(O)[SiH](C)CC.N, barrier 313 ± 2 kJ/mol